Loss of water: 6 computed examples (gas phase, no zero-point energy; products apart, ions in contact; closed-shell steps only; machine-learned potential, ±2 kJ/mol)

barrier, reaction energy in kJ/mol
N#CC(O)/C=C\[O-] | N#C/[C-]=C/C=O.O | 159 | 78
O=C(Cl)CCO | C=CC(=O)Cl.O | 240 | 56
N#C[C@@H]1C[C@@H](C=O)C[C@H]1O | N#CC1=CCC(C=O)C1.O | 265 | 42
C[SiH2]C(S)CCO | C=CC(S)[SiH2]C.O | 305 | 51
CC(O)CC=C(N)N | C=CCC=C(N)N.O | 305 | 77
CC(Br)C1(O)CC1 | CC(Br)C1=CC1.O | 361 | 170